Isomers by computed energy, kcal/mol (electronic energies, gas phase; best shapes found; machine-learned potential, ±0.5 kcal/mol)

| isomer | energy |
|---|---|
| S=C=NC/C=C/Br | 0.0 |
| N#CS/C=C/CBr | 1.8 |
| C=CC(Br)SC#N | 4.0 |
| S=C=N[C@H]1C[C@@H]1Br | 6.0 |
| [C-]#[N+]C/C=C\SBr | 20.1 |